[2+2] cycloaddition: 4 computed examples (gas phase, electronic energies; relative to separate molecules; machine-learned potential, ±0.03 eV)

(reaction energy; eV)
C=C[SiH2]C.O=C=C1COC1 | C[SiH2]C1CC(=O)C12COC2 | -1.46
C=C[SiH2]C.O=C=C1COC1 | C[SiH2]C1CC2(COC2)C1=O | -1.61
C1=C2NC2CO1.C=N/N=C/C | C=NN1[C@H](C)[C@]23N[C@H]2CO[C@H]13 | -2.46
C=CC1=C(C)S1.NC(N)=C1CN1 | C=C[C@]12S[C@@]1(C)[C@]1(CN1)C2(N)N | -2.41